Calculated relative energies of isomers, kJ/mol (gas phase, no zero-point energy; best shapes found; ±2 kJ/mol)

C=C(CN)/C(Cl)=C\N < C/C(CN)=C(/Cl)C=N < CC1(/C(Cl)=C\N)CN1
0, 6, 47